Easiest reactions found, calculated (gas phase, electronic energies; reactants and products apart; closed-shell steps only; from a machine-learned potential)

**CCC(CF)=C1CCC1**

| product | barrier (kcal/mol) | reaction energy (kcal/mol) | kind |
|---|---|---|---|
| C=C(CC)C1=CCC1.F | 62.4 ± 0.6 | 9.6 ± 0.6 | loss of hydrogen fluoride |


**C=C/C(=C\Cl)OCC**

| product | barrier (kcal/mol) | reaction energy (kcal/mol) | kind |
|---|---|---|---|
| C=C.C=CC(=O)CCl | 48.0 ± 0.6 | 10.5 ± 0.6 | loss of ethylene |
| CCOC1=CCC1Cl | 50.8 ± 0.6 | 4.5 ± 0.6 | ring closure (ring of 4) |
| C=C[C-](CCl)/[O+]=C/C | 56.4 ± 0.6 | 39.8 ± 2.1 | [1,4] hydrogen shift |
| C=C/C(=[C-]\Cl)[OH+]CC | 75.1 ± 0.6 | 74.7 ± 0.6 | [1,3] hydrogen shift |
| CC1CCO/C1=C/Cl | 99.1 ± 0.6 | -16.7 ± 0.6 |  |


**C/C(N)=C(\Cl)C1NO1**

| product | barrier (kcal/mol) | reaction energy (kcal/mol) | kind |
|---|---|---|---|
| CC(=N)/C(Cl)=C\NO | 22.6 ± 0.6 | -12.2 ± 0.6 |  |
| CC(=N)[C@]1(Cl)N[C@@H]1O | 33.3 ± 2.1 | -35.1 ± 0.6 |  |


**C=C(CS)[C@H](C)[C@@H]1CO1**

| product | barrier (kcal/mol) | reaction energy (kcal/mol) | kind |
|---|---|---|---|
| C=C(CS)/C(C)=C\CO | 62.0 ± 0.6 | -12.9 ± 0.6 |  |
| C=C(CS)C(C)C(C)=O | 63.9 ± 2.1 | -28.6 ± 0.6 |  |
| C=C(CS)C(C)CC=O | 64.3 ± 2.1 | -20.8 ± 0.6 |  |


**C[C@H](F)[C@@H]1CO1.[BH2-]1C=CC=[O+]1**

| product | barrier (kcal/mol) | reaction energy (kcal/mol) | kind |
|---|---|---|---|
| C[C@H](F)[C@]1([C@H]2[BH2-][O+]=CC2)CO1 | 62.4 ± 0.8 | -12.7 ± 0.8 | addition |
| F[C@@H](C[C@H]1[BH2-][OH+]C=C1)[C@@H]1CO1 | 66.2 ± 0.8 | 3.5 ± 0.8 | addition |


**CC1=C(S)[C@H](C)N[C@H]1C**

| product | barrier (kcal/mol) | reaction energy (kcal/mol) | kind |
|---|---|---|---|
| C[C@@H]1N[C@@H](C)[C@H](C)C1=S | 49.8 ± 0.6 | -1.5 ± 0.6 |  |
| C=C/C(C)=C(/S)C(C)N | 68.8 ± 0.6 | 14.8 ± 0.6 |  |
| C.Cc1c[nH]c(C)c1S | 77.7 ± 0.6 | -2.4 ± 0.6 | loss of methane |
| C.Cc1[nH]cc(S)c1C | 78.9 ± 0.6 | -1.6 ± 0.6 | loss of methane |
| C/C=N\C(C)/C(C)=C/S | 80.5 ± 0.7 | 17.3 ± 0.6 |  |


**CC(C)C#CC1(Cl)COCO1**

| product | barrier (kcal/mol) | reaction energy (kcal/mol) | kind |
|---|---|---|---|
| CC(C)C(Cl)=C=C1COCO1 | 33.3 ± 0.8 | -1.2 ± 0.8 | [1,3] shift of a group |
| CC(C)C#CC1=COCO1.Cl | 35.7 ± 0.8 | 15.8 ± 0.8 | loss of hydrogen chloride |
| CC(C)C1=C(Cl)C12COCO2 | 48.9 ± 0.8 | 13.4 ± 0.8 |  |
| CC(C)C=C=C(Cl)COC=O | 52.1 ± 0.8 | -16.3 ± 0.8 |  |
| CC(C)=C=C=C(Cl)COCO | 71.4 ± 0.8 | 13.2 ± 0.8 |  |


**COCC#CC(C)CCN**

| product | barrier (kcal/mol) | reaction energy (kcal/mol) | kind |
|---|---|---|---|
| C=C=CC(C)CCN.C=O | 50.5 ± 0.8 | 10.0 ± 0.7 | loss of formaldehyde |
| COC/C=C1\NCCC1C | 77.4 ± 0.7 | -31.2 ± 0.7 |  |
| C#CCOC.C=CCCN | 110.9 ± 0.7 | 29.1 ± 0.7 |  |